Reactions found by calculation (electronic energies, gas phase; relative to separate molecules; products apart, ions in contact; closed-shell steps only; from a machine-learned potential)

reactant: CC(C)C(=[C:2]=[CH2:1])[C:3]#C[CH3:4]
product: CC(C)C1=[C:2]([CH3:1])[C:3]1=C=[CH2:4]
bonds: broken C4-H5; formed C1-H5, C2-C3
reaction energy: +88 ± 2 kJ/mol
barrier: 234 ± 2 kJ/mol

reactant: CC(C)C(=C=[CH2:1])C#[C:2]C
product: CC(C)C(=C=[CH:2]C)C#[CH:1]
bonds: broken C1-H3; formed C2-H3
reaction energy: +12 ± 2 kJ/mol
barrier: 277 ± 2 kJ/mol

reactant: CSC[C:3](C)=[O:4].ON[CH2:1]/C=[CH:2]/Br
product: CSC[C@:3](C)([C@H:2](Br)/C=[CH:1]/NO)[OH:4]
bonds: broken C1-H5; formed C2-C3, H5-O4
reaction energy: -66 ± 4 kJ/mol
barrier: 144 ± 4 kJ/mol

reactant: CSC[C:3](C)=[O:4].ON[CH2:1]/C=[CH:2]/Br
product: CSC[C@@H:3](C)[O:4][C@@H:2](Br)/C=[CH:1]\NO
bonds: broken C1-H5; formed C2-O4, H5-C3
reaction energy: -35 ± 4 kJ/mol
barrier: 209 ± 4 kJ/mol

reactant: CSC[C:3](C)=[O:4].ON[CH2:1]/C=[CH:2]/Br
product: CSC[C@H:3](C)[O:4][C@@H:2](Br)/C=[CH:1]\NO
bonds: broken C1-H5; formed C2-O4, H5-C3
reaction energy: -27 ± 4 kJ/mol
barrier: 221 ± 4 kJ/mol

reactant: C[C@@H]1C[SiH2:3]N[C@H](C[N:2]=[CH2:1])O1
product: C[C@@H]1C[Si@H:3]2N[C@H](C[N:2]2[CH3:1])O1
bonds: broken Si3-H4; formed C1-H4, N2-Si3
reaction energy: -91 ± 3 kJ/mol
barrier: 229 ± 3 kJ/mol

reactant: C[C@@H]1C[SiH2][NH:4][C@H:3]([CH2:2]N=[CH2:1])O1
product: CC1C[SiH2][N:4]=[CH:3]O1.N([CH3:1])=[CH2:2]
bonds: broken C2-C3, N4-H5; formed C1-H5
reaction energy: +66 ± 3 kJ/mol
barrier: 243 ± 3 kJ/mol

reactant: C=NC[C@H:1]1[NH:2][SiH2]C[C@@H](C)[O:3]1
product: C=NC/[CH:1]=[N:2]/[SiH2]CC(C)[OH:3]
bonds: broken C1-O3, N2-H4; formed O3-H4
reaction energy: +58 ± 3 kJ/mol
barrier: 259 ± 3 kJ/mol

reactant: C[C@@H]1C[SiH2:3]N[C@H](C[N:2]=[CH2:1])O1
product: C[C@@H]1C[Si@H:3]2N[C@H](C[NH:2][CH2:1]2)O1
bonds: broken Si3-H4; formed C1-Si3, N2-H4
reaction energy: -48 ± 3 kJ/mol
barrier: 381 ± 3 kJ/mol

reactant: [Br:1][C:2]1=[N:3][NH:4]1
product: [Br:1][N:3]=[C:2]=[NH:4]
bonds: broken Br1-C2, N3-N4; formed Br1-N3
reaction energy: -142 ± 1 kJ/mol
barrier: 79 ± 9 kJ/mol

reactant: Br[C:1]1=N[NH:2]1
product: Br[CH:1]1N=[N:2]1
bonds: broken N2-H3; formed C1-H3
reaction energy: -77 ± 1 kJ/mol
barrier: 352 ± 8 kJ/mol

reactant: CNC(SC)[OH:3].O/[CH:1]=[CH:2]\CS
product: CN[C@H](SC)[O:3][C@H:1](O)[CH2:2]CS
bonds: broken O3-H4; formed C1-O3, C2-H4
reaction energy: -85 ± 3 kJ/mol
barrier: 208 ± 3 kJ/mol

reactant: CNC(SC)[OH:3].O/[CH:1]=[CH:2]\CS
product: CN[C@H](SC)[O:3][C@@H:2](CS)[CH2:1]O
bonds: broken O3-H4; formed C1-H4, C2-O3
reaction energy: -54 ± 3 kJ/mol
barrier: 239 ± 3 kJ/mol

reactant: CSC(O)[NH:3]C.O/[CH:1]=[CH:2]\CS
product: CS[C@H](O)[N:3](C)[C@@H:2](CS)[CH2:1]O
bonds: broken N3-H4; formed C1-H4, C2-N3
reaction energy: -51 ± 3 kJ/mol
barrier: 247 ± 3 kJ/mol

reactant: N(=[S:3])[CH2:4][C-]1C2O[S+]12.NN[C:1](Br)=[O:2]
product: NN[C:1](Br)([OH:2])[S:3]/N=[CH:4]/[C-]1C2O[S+]12
bonds: broken C4-H5; formed C1-S3, O2-H5
reaction energy: -88 ± 9 kJ/mol
barrier: 112 ± 9 kJ/mol

reactant: Cl/[CH:3]=[CH:4]\C1CC1.F[C:1]1=CC=[PH:2]=N1
product: F[C@:1]1([C@@H:3](Cl)[CH2:4]C2CC2)C=C[P:2]=N1
bonds: broken P2-H5; formed C1-C3, H5-C4
reaction energy: -56 ± 4 kJ/mol
barrier: 94 ± 4 kJ/mol

reactant: Cl/[CH:3]=[CH:4]\C1CC1.FC1=C[CH:1]=[PH]=[N:2]1
product: FC1=C[C@H:1]2P[N:2]1[C@@H:4](C1CC1)[C@H:3]2Cl
bonds: formed C1-C3, N2-C4
reaction energy: 0 ± 4 kJ/mol
barrier: 134 ± 4 kJ/mol

reactant: Cl/C=C\[CH:3]1CC1.FC1=C[CH:1]=[PH]=[N:2]1
product: FC1=C[CH:1]([C:3]2(/C=C\Cl)CC2)P[NH:2]1
bonds: broken C3-H4; formed C1-C3, N2-H4
reaction energy: -35 ± 4 kJ/mol
barrier: 275 ± 4 kJ/mol

reactant: CN=C=[CH:2]C=O.O=C(Cl)C(=O)[OH:1]
product: C[N+]#C[CH2:2]C=O.O=C(Cl)C(=O)[O-:1]
bonds: broken O1-H3; formed H3-C2
reaction energy: +36 ± 4 kJ/mol
barrier: 45 ± 4 kJ/mol

reactant: C[N:3]=[C:4]=CC=O.O=C(Cl)C(=[O:1])[OH:2]
product: C[NH:3]/[C:4](=C/C=O)[O:1]C(C(=O)Cl)=[O:2]
bonds: broken O2-H5; formed O1-C4, H5-N3
reaction energy: -84 ± 4 kJ/mol
barrier: 63 ± 4 kJ/mol